Isomers, calculated energies in kJ/mol (electronic energies, gas phase; best shapes found; machine-learned potential, ±2 kJ/mol)

isomer,energy
Cc1sccc1N=O,0
C1=CC2=NOCC2S1,2
C=C1SC=C/C1=N/O,2

---

isomer,energy
C=C(Cl)C(=C)C#N,0
N#CC1=C(Cl)CC1,26
C=C1[C]NC=C1Cl,151
C=C(Cl)C1=CC1=N,195

---

isomer,energy
N/C=C(/O)C(=O)O,0
NCC(=O)C(=O)O,3
O=C1CNC1(O)O,112
NCC1(O)OC1=O,113
[NH2+]=CC([O-])=C(O)O,174

---

isomer,energy
C[C@@H]1N[C@@H]2C[C@H]1CSS2,0
C/C=N/C1CCCSS1,38
C=CNC1CCCSS1,56
CC1=NC(S)CCCS1,59
C=CCC(/N=C/C)SS,121
C=CCSS/C=N\CC,124
C/C=N/C(S)CCC=S,140